Calculated reaction path (gas phase, electronic energies; machine-learned potential, ±0.8 kcal/mol)

CC/C(=C\ON)N(C)C(N)=O → CC/C(CON)=[N+](\C)C(=N)[O-] ([1,5] hydrogen shift)

Reactant (Å):
C -1.82 -0.89 1.07
C -0.51 -1.40 0.47
C 0.31 -0.29 -0.13
C 1.52 0.07 0.31
O 2.07 -0.52 1.42
N 3.45 -0.13 1.53
N -0.24 0.42 -1.23
C -0.53 -0.34 -2.44
C -0.82 1.67 -1.12
N -0.59 2.34 0.06
O -1.46 2.17 -2.03
H -2.42 -0.36 0.33
H -2.42 -1.72 1.46
H -1.63 -0.20 1.90
H 0.08 -1.91 1.22
H -0.74 -2.13 -0.31
H 2.11 0.85 -0.14
H 3.53 0.12 2.51
H 3.95 -1.01 1.41
H 0.33 -0.95 -2.68
H -0.74 0.36 -3.24
H -1.41 -0.99 -2.31
H -1.21 3.11 0.20
H -0.32 1.81 0.87

Transition state (Å), 44.3 kcal/mol above it:
C -1.31 -1.65 0.90
C -0.05 -1.55 0.03
C 0.27 -0.12 -0.27
C 1.06 0.63 0.66
O 1.30 -0.07 1.86
N 2.66 0.14 2.27
N -0.32 0.48 -1.30
C -1.07 -0.31 -2.28
C -0.53 1.97 -1.42
N 0.04 2.63 -0.43
O -1.21 2.33 -2.36
H -2.17 -1.19 0.41
H -1.55 -2.69 1.10
H -1.15 -1.14 1.85
H 0.79 -1.98 0.57
H -0.19 -2.11 -0.89
H 1.97 1.06 0.25
H 2.57 0.58 3.18
H 3.01 -0.80 2.44
H -0.42 -1.04 -2.74
H -1.43 0.39 -3.03
H -1.92 -0.80 -1.82
H -0.29 3.59 -0.43
H 0.44 1.75 0.57

Product (Å), at 27.1 kcal/mol:
C -1.26 -1.88 0.82
C 0.00 -1.60 -0.00
C 0.18 -0.13 -0.25
C 0.96 0.67 0.75
O 0.97 -0.06 1.97
N 1.76 0.70 2.90
N -0.30 0.44 -1.29
C -1.09 -0.26 -2.30
C -0.15 1.99 -1.59
N 1.10 2.28 -1.54
O -1.24 2.50 -1.80
H -2.15 -1.51 0.32
H -1.38 -2.95 0.97
H -1.19 -1.40 1.79
H 0.87 -1.96 0.55
H -0.04 -2.13 -0.95
H 1.97 0.82 0.38
H 1.13 0.84 3.69
H 2.46 0.04 3.22
H -0.41 -0.66 -3.06
H -1.74 0.48 -2.74
H -1.68 -1.06 -1.87
H 1.19 3.27 -1.75
H 0.52 1.66 0.89

Bond lengths, start to saddle to product (Å; atoms in order): N10–H24 1.00, 1.40, 2.57; C4–H24 2.60, 1.28, 1.09